Isomers by computed energy, kcal/mol (gas phase, electronic energies; best shapes found)

OC1=CCCCS1 < O/C=C\CCC=S < O/C=C/CCC=S < C=CSC(O)C=C
0.0, 21.1 ± 0.5, 21.5 ± 0.5, 26.0 ± 0.5

---

N/C(O)=C\C(=O)[SiH3] < N=C(O)/C=C(\O)[SiH3] < NC(O)/C=C1/O[SiH2]1
0.0, 1.0 ± 0.5, 21.2 ± 0.5

---

N/C=C(\C=S)CN < NC1NC/C1=C\S < SC[C@@]12CN[C@@H]1N2
0.0, 22.4 ± 0.5, 37.2 ± 0.5

---

C=CS/C(=C\C)c1ccc(C#N)cc1 < N#Cc1ccc(/C=C\CCC=S)cc1 < C=CSC(C=C)c1ccc(C#N)cc1 < C=C/C=C1\C=CC(C#N)=CC1CC=S
0.0, 1.6 ± 1.0, 6.2 ± 1.0, 29.1 ± 1.0

---

O=C(CO)Oc1ccccc1 < O=C1OC2=CCC=C[C@@H]2[C@H]1O < O=C1COC2(C=CC=CC2)O1
0.0, 15.3 ± 0.5, 19.1 ± 0.5

---

CC1=PCCS1 < C1CP2CC2S1 < C=C1PCCS1 < C=CPC(C)=S < C=PC(=C)SC < C=C1[P-]CC[SH+]1
0.0, 5.7 ± 0.4, 6.3 ± 0.4, 24.5 ± 0.4, 27.9 ± 0.4, 60.9 ± 0.4